Computed reactions, easiest found (electronic energies, gas phase; reactants and products apart; closed-shell steps only)

Start: C[C@@H]1C[C@@H](Cl)N=C1F

| product | barrier (kJ/mol) | reaction energy (kJ/mol) | kind |
|---|---|---|---|
| CC1=C(F)N=CC1.Cl | 175 ± 2 | 83 ± 2 | loss of hydrogen chloride |
| C[C@]12C[C@@H](Cl)N1[C@@H]2F | 347 ± 9 | 176 ± 2 |  |
| C.FC1=CCC(Cl)=N1 | 356 ± 2 | 99 ± 2 | loss of methane |

* * *

Start: C=C(/N=C\C)C(=N)C(C)F

| product | barrier (kJ/mol) | reaction energy (kJ/mol) | kind |
|---|---|---|---|
| C=C/N=C(\C)C(=N)C(C)F | 168 ± 3 | 4 ± 3 | [1,5] hydrogen shift |
| C/C=N\[C@@]1(C)C[C@H](F)C1=N | 278 ± 9 | 43 ± 3 |  |
| C=C(C#N)/N=C\C.CCF | 449 ± 3 | 48 ± 3 |  |

* * *

Start: CBN1CC1.N#CN(Br)CF

| product | barrier (kJ/mol) | reaction energy (kJ/mol) | kind |
|---|---|---|---|
| CB(/N=C/N(Br)CF)N1CC1 | 87 ± 3 | -186 ± 3 | addition |

* * *

Start: C[C@@]1(O)C[C@@]1(O)CN

| product | barrier (kJ/mol) | reaction energy (kJ/mol) | kind |
|---|---|---|---|
| C=C(C)C(=O)CN.O | 200 ± 2 | -30 ± 2 | loss of water |
| CC(C)(O)C(=O)CN | 250 ± 2 | -94 ± 2 |  |
| CC(=O)C(C)(O)CN | 277 ± 2 | -108 ± 2 |  |
| C=C1CC1(O)CN.O | 327 ± 2 | 110 ± 2 | loss of water |
| CC1(O)C/C1=C\N.O | 351 ± 2 | 90 ± 2 | loss of water |

* * *

Start: COCC(C=N)OC=S

| product | barrier (kJ/mol) | reaction energy (kJ/mol) | kind |
|---|---|---|---|
| COC/C=C\NSC=O | 182 ± 3 | -1 ± 3 | [3,3] sigmatropic shift |
| CO/C=C/C=N.O=CS | 183 ± 3 | 21 ± 3 |  |
| COC/C=C/NSC=O | 185 ± 3 | 8 ± 3 | [3,3] sigmatropic shift |
| COC/C=C/N.O=C=S | 207 ± 3 | -90 ± 3 |  |
| COCC=C=N.O=CS | 247 ± 3 | 77 ± 3 |  |
| COCC1=CNSCO1 | 285 ± 3 | 22 ± 3 |  |
| COC/C(=C\N)OC=S | 291 ± 3 | 23 ± 3 | [1,3] hydrogen shift |

* * *

Start: N#CC[C@@H](N)N[C@H]1CN1

| product | barrier (kJ/mol) | reaction energy (kJ/mol) | kind |
|---|---|---|---|
| N#CCC(N)/N=C/CN | 228 ± 9 | -67 ± 3 |  |
| N.N#CC/C=N/C1CN1 | 234 ± 3 | 57 ± 3 | loss of ammonia |
| N#CCC(N)NCC=N | 246 ± 9 | -51 ± 3 |  |
| C1=NC1.N#CCC(N)N | 248 ± 3 | 123 ± 3 |  |
| N#C/C=C/N.NC1CN1 | 257 ± 3 | 65 ± 3 |  |
| N=C1C[C@H](N[C@H]2CN2)N1 | 393 ± 3 | 68 ± 3 |  |

* * *

Start: NC1=N[C@@H](Br)[C@@H]2C[C@H]2O1

| product | barrier (kJ/mol) | reaction energy (kJ/mol) | kind |
|---|---|---|---|
| N[C@]1(Br)N=C[C@@H]2C[C@H]2O1 | 128 ± 3 | 79 ± 3 | [1,3] shift of a group |
| NC1=NC(Br)=CCCO1 | 151 ± 9 | -176 ± 3 |  |
| N=C1N[C@@H](Br)[C@@H]2C[C@H]2O1 | 191 ± 3 | 6 ± 3 | [1,3] hydrogen shift |
| N=C=N[C@@H](Br)[C@@H]1C[C@H]1O | 195 ± 3 | -64 ± 3 |  |
| C1=CC1.NC(=O)/N=C/Br | 264 ± 3 | 50 ± 3 | retro-[4+2] cycloaddition |

* * *

Start: CSC=C=O.FC1=C(NS)C1

| product | barrier (kJ/mol) | reaction energy (kJ/mol) | kind |
|---|---|---|---|
| CS/C=C(\O)[NH+]([S-])C1=C(F)C1 | 52 ± 3 | 19 ± 3 | addition |

* * *

Start: CO[C@@](C)(C=O)[C@@](C)(O)F

| product | barrier (kJ/mol) | reaction energy (kJ/mol) | kind |
|---|---|---|---|
| CC(=O)F.CO/C(C)=C/O | 155 ± 3 | 60 ± 3 |  |
| COC(C)(C=O)C(C)=O.F | 187 ± 3 | 51 ± 3 | loss of hydrogen fluoride |
| C=C(O)C(C)(C=O)OC.F | 238 ± 3 | 94 ± 3 | loss of hydrogen fluoride |
| CO[C@@]1(C)[C@H](O)O[C@@]1(C)F | 240 ± 3 | 44 ± 3 |  |
| C/C(=C\O)C(C)(O)F.C=O | 255 ± 3 | 76 ± 3 | loss of formaldehyde |
| CC(=O)F.COC(C)C=O | 332 ± 3 | 30 ± 3 |  |
| C.COC(C)(C=O)C(=O)F | 376 ± 3 | 43 ± 3 | loss of methane |

* * *

Start: CCN/C=C/CN

| product | barrier (kJ/mol) | reaction energy (kJ/mol) | kind |
|---|---|---|---|
| C=C.N=CCCN | 239 ± 2 | 73 ± 2 | loss of ethylene |
| CC/N=C/CCN | 269 ± 2 | -22 ± 2 | [1,3] hydrogen shift |
| C=C/C=N/CC.N | 272 ± 2 | 38 ± 2 | loss of ammonia |
| CCN/C=[C-]/C[NH3+] | 300 ± 2 | 293 ± 2 | [1,3] hydrogen shift |
| C=CNCC.C=N | 309 ± 9 | 89 ± 2 |  |
| CCNC1CCN1 | 314 ± 9 | 34 ± 2 |  |
| C=C.N/C=C/CN | 320 ± 2 | 86 ± 2 | loss of ethylene |

* * *

Start: COC(C)(NN)N(C)O

| product | barrier (kJ/mol) | reaction energy (kJ/mol) | kind |
|---|---|---|---|
| C/C(=N\N)N(C)O.CO | 196 ± 3 | 38 ± 3 | loss of methanol |
| CC(=O)N(C)O.CNN | 275 ± 3 | -17 ± 3 |  |
| C=NC(C)(NN)OC.O | 277 ± 3 | -83 ± 3 | loss of water |
| C/N=C(\C)NN.C=O.O | 340 ± 3 | -70 ± 3 |  |

* * *

Start: COP(=O)(OC)OCc1ccco1

| product | barrier (kJ/mol) | reaction energy (kJ/mol) | kind |
|---|---|---|---|
| COP1(O)(OC)OCc2occc21 | 269 ± 4 | 145 ± 4 |  |
| COP(O)OC.O=Cc1ccco1 | 395 ± 4 | 206 ± 4 |  |